Calculated reaction path (electronic energies, gas phase; ±3 kJ/mol)

C=C=NC(N)(C#CCl)/N=N\C → C/N=N\C(N)=C=C(Cl)CC#N ([3,3] sigmatropic shift)

Start (Å)
C -1.7 -0.9 -2.0
C -1.4 -0.0 -1.0
N -1.0 0.8 -0.2
C -0.3 0.5 1.0
N -1.3 0.8 2.1
C 0.1 -0.9 1.1
C 0.5 -2.0 1.2
Cl 1.0 -3.6 1.4
N 0.8 1.5 1.2
N 1.7 1.6 0.3
C 1.8 0.7 -0.9
H -1.0 -1.1 -2.8
H -2.7 -1.4 -1.9
H -0.8 0.6 3.0
H -1.6 1.7 2.0
H 1.4 -0.3 -0.8
H 1.2 1.3 -1.7
H 2.8 0.7 -1.2

Saddle point (Å), 81 kJ/mol above the start
C -1.2 -1.4 -1.3
C -1.3 -0.1 -1.0
N -1.1 0.9 -0.4
C -0.3 0.6 1.1
N -1.3 0.9 2.0
C 0.1 -0.8 1.1
C -0.0 -1.8 0.5
Cl 0.3 -3.5 0.4
N 0.8 1.6 1.1
N 1.6 1.8 0.3
C 1.7 0.9 -0.9
H -0.5 -1.7 -2.1
H -2.0 -2.1 -1.2
H -1.0 0.6 2.9
H -1.5 1.9 2.0
H 1.4 -0.1 -0.8
H 1.1 1.4 -1.7
H 2.8 0.9 -1.2

Product (Å), -184 kJ/mol from the start
C -0.9 -1.8 -1.3
C -1.3 -0.5 -1.9
N -1.6 0.5 -2.3
C 0.0 0.5 1.5
N -0.8 1.1 2.3
C -0.2 -0.6 0.7
C -0.4 -1.7 0.1
Cl 0.1 -3.2 0.7
N 1.4 1.0 1.6
N 2.0 1.5 0.7
C 1.4 1.5 -0.7
H -0.2 -2.3 -2.0
H -1.8 -2.5 -1.3
H -1.7 0.6 2.6
H -0.4 1.6 3.1
H 1.7 0.6 -1.2
H 0.3 1.6 -0.7
H 1.9 2.3 -1.2

Changing bonds at start, saddle and product (Å; atoms numbered as listed): N3–C4 1.47, 1.71, 4.17; C1–C7 4.06, 2.16, 1.51


C=C1OCCC12CCCO2 → CC1=C(CCC=O)CCO1

Start (Å)
C -2.1 0.7 0.6
C -1.0 0.2 1.0
O -0.7 -0.3 2.2
C 0.6 -0.7 2.4
C 1.4 0.0 1.3
C 0.3 0.1 0.2
C 0.5 1.1 -1.0
C -0.0 0.3 -2.2
C -0.4 -1.1 -1.7
O 0.3 -1.2 -0.5
H -3.0 0.7 1.3
H -2.3 1.1 -0.4
H 1.0 -0.5 3.4
H 0.7 -1.8 2.2
H 1.6 1.1 1.6
H 2.3 -0.4 0.9
H -0.1 2.0 -0.8
H 1.5 1.3 -1.1
H -0.9 0.8 -2.7
H 0.8 0.2 -2.9
H -0.1 -1.9 -2.3
H -1.5 -1.1 -1.4

Saddle point (Å), 232 kJ/mol above the start
C -2.0 0.2 0.2
C -0.8 0.3 0.9
O -0.7 -0.3 2.2
C 0.7 -0.6 2.4
C 1.4 0.2 1.3
C 0.4 0.4 0.3
C 0.5 1.1 -1.0
C -0.1 0.2 -2.2
C -0.4 -1.1 -1.5
O 0.4 -1.3 -0.6
H -2.9 -0.2 0.6
H -2.2 1.0 -0.5
H 0.9 -0.4 3.4
H 0.8 -1.7 2.2
H 1.8 1.1 1.8
H 2.3 -0.4 0.9
H 0.0 2.1 -1.0
H 1.6 1.3 -1.2
H -0.9 0.7 -2.7
H 0.7 0.1 -2.9
H -0.9 -1.9 -2.0
H -1.6 -0.7 -0.8

Product (Å), -6 kJ/mol from the start
C -2.3 0.9 0.4
C -1.0 0.4 0.9
O -1.1 -0.1 2.2
C 0.2 -0.7 2.4
C 1.1 -0.1 1.4
C 0.2 0.4 0.4
C 0.5 0.9 -1.0
C 0.2 -0.1 -2.1
C 1.1 -1.3 -2.1
O 2.1 -1.5 -1.4
H -2.7 1.7 1.1
H -2.2 1.4 -0.6
H 0.5 -0.5 3.5
H 0.0 -1.8 2.3
H 1.7 0.7 1.8
H 1.8 -0.9 1.0
H 0.0 1.8 -1.2
H 1.6 1.1 -1.0
H -0.8 -0.4 -2.1
H 0.4 0.3 -3.1
H 0.8 -2.1 -2.8
H -3.1 0.1 0.4

Bond lengths, start to saddle to product (Å; atoms in order): C6–O10 1.43, 1.94, 3.21; C9–H22 1.09, 1.36, 5.08; C1–H22 2.84, 1.41, 1.09